Isomers, calculated energies in kcal/mol (electronic energies, gas phase; best shapes found)

N=C[C@@H](C=O)[C@@H](O)C=N  0.0
N=CC(O)C1=CNOC1  39.5 ± 0.6
N=CC(O)C1=C[NH2+]O[CH-]1  97.3 ± 0.6

CC[C@H](O)[Si@@H](C)C=O  0.0
CC[C@@H]1O[C@H](O)[Si@@H]1C  8.0 ± 0.6
CCC(OC=[OH+])[SiH-]C  70.8 ± 2.1

C=C(Cl)P1C[C@@H](C)C[C@H]1N  0.0
C/C(Cl)=P/CC(C)CC=N  14.0 ± 0.7
C=C(Cl)PCC(C)CC=N  17.5 ± 0.7

ClCC1C=COCN1  0.0
C=NC(CCl)CC=O  3.0 ± 0.6
N=COC/C=C/CCl  5.2 ± 0.6
Cl[CH-]C1C=COC[NH2+]1  63.5 ± 0.6

C[C@@H]1C(=O)OC=N[C@@H]1CO  0.0
C[C@@H]1/C(=N\C=O)CO[C@H]1O  11.7 ± 0.7
C[C@@H]1/C(=N\C=O)CO[C@@H]1O  12.3 ± 0.7
CC(C=O)/C(CO)=N\C=O  19.6 ± 0.7
C/C(C=O)=C(CO)/N=C\O  20.8 ± 0.7
CC(=C/O)/C(CO)=N\C=O  25.0 ± 0.7

C/C=C\CN[Si](=N)O  0.0
CCC1CN[Si-]=[N+]1O  52.7 ± 0.6
C/C=C\CN/[Si-]=[NH+]/O  68.1 ± 0.6

CC/C=C/C(=O)CBr  0.0
C=C(CC)C(=O)CBr  0.4 ± 0.6
CCC1=CC1(O)CBr  36.8 ± 0.6

CN1C(=O)C=C1Cl  0.0
C=NC1(O)C=C1Cl  35.1 ± 0.5
CN1OC12C=C2Cl  81.3 ± 0.5

C[C@@]1(CN)CNC[C@@H]1S  0.0
C/N=C/C(C)(CN)CS  7.7 ± 0.6
CNCC1(C)CNSC1  9.2 ± 0.6
CNCC(C)(C=S)CN  14.8 ± 0.6

CC1(F)CCCC(Cl)=C1C#N  0.0
C/C(F)=C\CC/C(Cl)=C/C#N  23.1 ± 0.8
CC/C=C(Cl)\C(C#N)=C(\C)F  23.7 ± 0.8
FC12CCCC(Cl)=C1[C]NC2  39.4 ± 0.8